Loss of carbon monoxide, calculated barrier and reaction energy (gas phase, no zero-point energy; products apart, ions in contact; closed-shell steps only)

(barrier, reaction energy; kJ/mol)
- CC(=N)SCC(=O)C(=O)Cl → CC(=N)SCC(=O)Cl.[C-]#[O+]: 140 ± 3, -2 ± 3
- CC(Cl)/N=C(\N=O)C(=O)C=O → CC(Cl)NC(=C=O)N=O.[C-]#[O+]: 170 ± 9, -45 ± 9
- CC(=O)C(F)C=O → C/C(O)=C\F.[C-]#[O+]: 181 ± 2, 43 ± 2
- CC(=[NH2+])C(=O)O → CC(=[NH2+])O.[C-]#[O+]: 225 ± 2, -4 ± 2
- CC(C)[SiH2]OC(=O)C=O → CC(C)[SiH2]OC=O.[C-]#[O+]: 230 ± 3, -13 ± 3
- CC(C)[SiH2]OC(=O)C=O → CC(C)[SiH2]O[C]O.[C-]#[O+]: 268 ± 3, 167 ± 3
- CNC(=C=O)C(C)(C)C → C/N=C/C(C)(C)C.[C-]#[O+]: 290 ± 3, -48 ± 3
- O=C/N=C1\COC(=O)C1 → N=C1COC(=O)C1.[C-]#[O+]: 314 ± 3, 6 ± 3
- NS[C@@H]1CC[C@@H](O)C1=O → NSCCCC=O.[C-]#[O+]: 332 ± 3, 54 ± 3
- C[C@@H]1CC[C@](N)(F)C1=O → CCCCC(=N)F.[C-]#[O+]: 401 ± 3, 62 ± 3